Isomers, calculated energies in kcal/mol (electronic energies, gas phase; best shapes found; from a machine-learned potential, ±0.6 kcal/mol)

| isomer | energy |
|---|---|
| CCC[SiH2]CCNOC | 0.0 |
| CC[SiH2]CCCNOC | 1.5 |
| CCC([SiH3])CCNOC | 10.1 |